Reactions found by calculation (gas phase, no zero-point energy; products apart; ±0.018 eV)

NC([O:3][CH2:2][NH2:1])=[S:4]>>NC(=[O:3])[SH:4].[NH:1]=[CH2:2]
broken N1–H5, C2–O3; formed S4–H5
energy change 0.80 eV; activation energy 0.94 eV

NCOC([NH2:1])=[S:2]>>NCOC(=[NH:1])[SH:2]
broken N1–H3; formed S2–H3
energy change 0.62 eV; activation energy 1.81 eV

NC[O:1][C:2](=S)[NH2:3]>>NC[OH:1].S=[C:2]=[NH:3]
broken O1–C2, N3–H4; formed O1–H4
energy change 0.98 eV; activation energy 2.57 eV